Isomers by computed energy, kcal/mol (gas phase, electronic energies; best shapes found)

C=C(/C=N/C)C(C)O < C=NCC(=C)C(C)O < C=C1CN(C)OC1C < C=NOC(C)C(=C)C < C=CC(=C)CN(C)O
0.0, 9.7 ± 0.6, 32.2 ± 0.6, 34.3 ± 0.6, 42.3 ± 0.6

O=CCC1CCCO[SiH2]1 < CC(=O)CC([SiH3])CC=O < O=CCCC([SiH3])CC=O < O=CC[C@H]([SiH3])C[C@@H]1CO1
0.0, 29.6 ± 0.6, 36.8 ± 0.6, 58.5 ± 0.6

CB(O)C(=O)C/N=C/F < C=NC(F)C(=O)B(C)O < CB(O)[C@]12CN(O1)[C@@H]2F
0.0, 6.4 ± 0.6, 78.8 ± 0.6

C=N/C(Cl)=C/CF < C=C(Cl)/N=C\CF < CC1(Cl)N=C1CF ≈ F/C=C\C1(Cl)CN1 < FCC1N=C1CCl < FCC(Cl)C1=NC1 < FC[C@H]1N2C[C@@]12Cl
0.0, 3.0 ± 0.5, 13.8 ± 0.5, 13.8 ± 0.5, 17.9 ± 0.5, 19.2 ± 0.5, 30.2 ± 0.5

CCC(F)(SO)C(=O)N(C)Cl < CC[C@]1(F)SO[C@]1(O)N(C)Cl < CCC(F)(/C([O-])=N/C)[S+](O)Cl
0.0, 14.8 ± 0.8, 44.6 ± 2.2

C=C(C=S)CCC < C[C@H]1C[C@@]1(C)C=S < C=C1C[C@H](C)[C@H]1S
0.0, 6.4 ± 0.5, 8.0 ± 0.5

CC1(O)CCC=CC1=S < C[C@]1(O)C(=S)C[C@H]2C[C@H]21 < C[C@@H]1CC(=S)[C@]2(C)O[C@H]12 < C[C@]1(O)C(S)=C[C@H]2C[C@H]21 < CC(=O)C(=S)CC1CC1 < C/C(O)=C(/S)CC1C=C1
0.0, 14.9 ± 0.6, 17.6 ± 0.6, 18.7 ± 0.6, 24.4 ± 0.6, 59.7 ± 0.6

CC(C)CC(=O)F < C[C@H]1CO[C@@H](F)C1 < CCC(F)CC=O < CC(CF)CC=O < CC(/C=C/O)CF
0.0, 13.8 ± 0.5, 19.9 ± 0.5, 20.9 ± 0.5, 29.9 ± 0.5

C[C@H]1C[C@H](O)OC1=O < C[C@H]1C[C@@H](O)OC1=O < CC(C=O)CC(=O)O < CC(CC=O)C(=O)O < CC1C=COC1(O)O < CC1=C(O)OC(O)C1
0.0, 0.8 ± 0.3, 4.5 ± 0.3, 5.8 ± 0.3, 21.1 ± 0.3, 24.6 ± 0.3

C=C(CC=O)C(F)OC < F[C@H]1OC[C@]12CCOC2 < COC(F)C1=CCOC1
0.0, 2.3 ± 0.6, 3.2 ± 0.6